Calculated reactions (gas phase, no zero-point energy; relative to the pair in contact; ±0.8 kcal/mol)

Reactant: CC#[O+].CC(C)CO[N+](=O)[O-]
Product: CC(=O)O[N+](=O)[O-].C[C+](C)C
Barrier: 28 kcal/mol

Reactant: CC#[O+].CC(C)CO[N+](=O)[O-]
Product: CO[N+](=O)OCC(C)C.[C-]#[O+]
Barrier: 65 kcal/mol